Computed reactions, easiest found (gas phase, no zero-point energy; products apart; closed-shell steps only; machine-learned potential)

**NC[C@H]1CC[C@H](O)CC1**
* NCC1CC=CCC1.O, barrier 73.6 ± 0.6 kcal/mol; reaction energy 13.5 ± 0.6 kcal/mol  (loss of water)
* CCC(CN)CCC=O, barrier 89.5 ± 0.6 kcal/mol; reaction energy 12.8 ± 0.6 kcal/mol
* CN.OC1CC=CCC1, barrier 91.1 ± 2.1 kcal/mol; reaction energy 24.5 ± 0.6 kcal/mol  (loss of methylamine)
* C=N.OC1CCCCC1, barrier 105.2 ± 0.7 kcal/mol; reaction energy 22.6 ± 0.6 kcal/mol

---

**CO[C@H]1CC[C@H](NC(C)=O)CC1**
* CC(=O)NC1CC=CCC1.CO, barrier 75.5 ± 0.8 kcal/mol; reaction energy 17.1 ± 0.8 kcal/mol  (loss of methanol)
* C.CO[C@H]1CC[C@H](N=C=O)CC1, barrier 85.6 ± 0.8 kcal/mol; reaction energy 15.0 ± 0.8 kcal/mol  (loss of methane)

---

**OCC[C@H]1CC[C@H](c2ccco2)CC1**
* C#CCC(=O)[C@H]1CC[C@H](CCO)CC1, barrier 101.8 ± 0.6 kcal/mol; reaction energy 31.9 ± 0.6 kcal/mol

---

**ClC1CCCCC1**
* C1=CCCCC1.Cl, barrier 56.2 ± 0.5 kcal/mol; reaction energy 20.6 ± 0.5 kcal/mol  (loss of hydrogen chloride)
* C1C[C@@H]2C[C@@H]2C1.Cl, barrier 67.6 ± 0.5 kcal/mol; reaction energy 30.5 ± 0.5 kcal/mol  (loss of hydrogen chloride)
* ClCC1CCCC1, barrier 73.8 ± 0.5 kcal/mol; reaction energy 7.8 ± 0.5 kcal/mol
* C1C[C@H]2CC[C@@H]12.Cl, barrier 90.9 ± 0.5 kcal/mol; reaction energy 52.8 ± 0.5 kcal/mol  (loss of hydrogen chloride)
* C=CCCCCCl, barrier 95.0 ± 0.5 kcal/mol; reaction energy 23.9 ± 0.5 kcal/mol

---

**C=CCC1CCCCC1**
* C1=CCCCC1.C=CC, barrier 64.0 ± 0.4 kcal/mol; reaction energy 22.5 ± 0.4 kcal/mol  (loss of propene)
* CC1CC12CCCCC2, barrier 83.5 ± 2.0 kcal/mol; reaction energy 3.2 ± 0.4 kcal/mol
* C[C@@H]1C[C@@H]2CCC[C@H]1C2, barrier 93.1 ± 0.5 kcal/mol; reaction energy -14.3 ± 0.4 kcal/mol
* C[C@@H]1C[C@H]2CCC[C@@H]1C2, barrier 93.2 ± 0.5 kcal/mol; reaction energy -15.5 ± 0.4 kcal/mol
* C1C[C@H]2CC[C@@H](C1)CC2, barrier 106.0 ± 0.4 kcal/mol; reaction energy -10.5 ± 0.4 kcal/mol
* C1C[C@H]2CCC[C@@H](C1)C2, barrier 108.2 ± 0.4 kcal/mol; reaction energy -13.8 ± 0.4 kcal/mol
* C1CC[C@@H]2CCC[C@H]2C1, barrier 108.5 ± 0.5 kcal/mol; reaction energy -16.1 ± 0.4 kcal/mol
* C#C.CC1CCCCC1, barrier 117.5 ± 0.4 kcal/mol; reaction energy 37.1 ± 0.4 kcal/mol  (loss of acetylene)

---

**C=C(C)[C@H]1CC[C@H](B(O)O)CC1**
* C=CC(CCC=C(C)C)B(O)O, barrier 63.8 ± 0.8 kcal/mol; reaction energy 16.9 ± 0.9 kcal/mol

---

**CC(=O)C[C@H]1CC[C@H](N)CC1**
* CC(=O)C[C@@H]1C[CH-][C@@H]([NH3+])CC1, barrier 76.1 ± 0.8 kcal/mol; reaction energy 74.7 ± 0.8 kcal/mol  ([1,3] hydrogen shift)

---

**C=C(C)[C@H]1CC[C@H](O)CC1**
* C=CC(O)CCC=C(C)C, barrier 65.8 ± 0.4 kcal/mol; reaction energy 21.4 ± 0.4 kcal/mol
* C=C(C)C1CC=CCC1.O, barrier 74.3 ± 0.4 kcal/mol; reaction energy 13.5 ± 0.4 kcal/mol  (loss of water)
* C=C(C)C(CC)CCC=O, barrier 92.1 ± 0.4 kcal/mol; reaction energy 12.5 ± 0.4 kcal/mol

---

**OCC[C@H]1CC[C@@H](F)CC1**
* F.OCCC1CC=CCC1, barrier 64.4 ± 0.7 kcal/mol; reaction energy 15.7 ± 0.7 kcal/mol  (loss of hydrogen fluoride)

---

**C[Si](C)(C)C1CCCCC1**
* C1CCCCC1.C=[Si](C)C, barrier 94.4 ± 0.7 kcal/mol; reaction energy 51.1 ± 0.7 kcal/mol
* C.C[Si](C)=C1CCCCC1, barrier 95.1 ± 0.7 kcal/mol; reaction energy 49.1 ± 0.7 kcal/mol  (loss of methane)

---

**FC(F)(F)O[C@H]1CC[C@@H](C(F)(F)F)CC1**
* FC(F)(F)C1CC=CCC1.OC(F)(F)F, barrier 60.1 ± 1.1 kcal/mol; reaction energy 16.5 ± 1.1 kcal/mol
* F.FC(F)=C1CCC(OC(F)(F)F)CC1, barrier 81.5 ± 1.1 kcal/mol; reaction energy 31.2 ± 1.1 kcal/mol  (loss of hydrogen fluoride)

---

**COC[C@H]1CC[C@H](C#N)CC1**
* C=CC(CCC=C=N)COC, barrier 88.3 ± 0.8 kcal/mol; reaction energy 50.5 ± 0.8 kcal/mol